Calculated reactions, lowest barriers found (gas phase, electronic energies; products apart; closed-shell steps only)

# CC(F)(C=N)OCF

| product | reaction energy (eV) | barrier (eV) | kind |
|---|---|---|---|
| C/C(F)=C/N.O=CF | 0.16 ± 0.02 | 2.40 ± 0.02 |  |
| C=C(C=N)OCF.F | 0.89 ± 0.02 | 2.43 ± 0.02 | loss of hydrogen fluoride |
| CC(=C=N)OCF.F | 1.40 ± 0.02 | 2.97 ± 0.02 | loss of hydrogen fluoride |
| C[C@]1(F)OCN[C@@H]1F | -0.61 ± 0.02 | 3.28 ± 0.03 |  |
| C=O.CC(F)(F)C=N | 0.66 ± 0.02 | 3.41 ± 0.02 | loss of formaldehyde |
| C#N.CC(F)OCF | 0.32 ± 0.02 | 4.50 ± 0.09 | loss of hydrogen cyanide |

* * *

# C[B-](C)(N1ONC1=O)[O+]1C=C1CCl

| product | reaction energy (eV) | barrier (eV) | kind |
|---|---|---|---|
| C[B-](C)([N+]1=C(O)NO1)[O+]1[CH-]/C1=C\Cl | 1.15 ± 0.04 | 1.35 ± 0.04 | [1,7] hydrogen shift |
| C[B-](C)(/N=C(\[O-])[NH+]=O)[O+]1C=C1CCl | 0.75 ± 0.10 | 1.40 ± 0.10 | ring opening |